Lowest calculated barriers found (gas phase, no zero-point energy; reactants and products apart; closed-shell steps only; machine-learned potential)

FCCN1CC1F

| product | barrier (eV) | reaction energy (eV) |
|---|---|---|
| C/C(F)=N/CCF | 2.63 ± 0.09 | -1.22 ± 0.02 |
| FC/C=N/CCF | 2.67 ± 0.02 | -0.61 ± 0.02 |
| C=CN1CC1F.F | 2.79 ± 0.02 | 0.44 ± 0.02 |
| F.FCCN1C=C1 | 2.95 ± 0.02 | 2.33 ± 0.02 |
| C1=NC1.FCCF | 4.25 ± 0.02 | 1.32 ± 0.02 |

C[C@]1([C@@](C)(O)S)OCPO1

| product | barrier (eV) | reaction energy (eV) |
|---|---|---|
| CC(=S)C1(C)OCPO1.O | 1.76 ± 0.03 | 0.64 ± 0.03 |
| CC(=O)C1(C)OCPO1.S | 2.18 ± 0.03 | 0.49 ± 0.03 |

N=CNB=O.Oc1n[nH]nc1F

| product | barrier (eV) | reaction energy (eV) |
|---|---|---|
| O.O=BN/C=N/c1n[nH]nc1F | 2.56 ± 0.04 | -0.32 ± 0.04 |